Calculated reaction energies (gas phase, electronic energies; products apart; machine-learned potential, ±3 kJ/mol)

reaction, reaction energy (kJ/mol)
C/C=C(\Br)[BH2-]N(C)/C=[N+](\C)P >> C/C=C(\Br)BN(C)CN(C)P  -66
C/C=C(\Br)[BH2-]N(C)/C=[N+](\C)P >> C[C@@H]1[C@@H](Br)BN(C)[C@H]1N(C)P  -143
C/C=C(\Br)[BH2-]N(C)/C=[N+](\C)P >> C.C/C=C(\Br)B/N=C\N(C)P  -54